Retro-[4+2] cycloaddition: 10 computed examples (gas phase, no zero-point energy; products apart; closed-shell steps only; from a machine-learned potential)

(reaction energy, barrier; kcal/mol)
NP1CC=CN(CS)C1 → C=C/C=N/CS.C=PN: 38.6 ± 0.6, 55.5 ± 0.6
N[C@@H]1O[C@@H]2CC(=CN2)[C@@H]1Cl → Cl/C=C1/[CH-][NH+]=CC1.NC=O: -1.6 ± 0.7, 52.1 ± 0.7
ClC1=CCCCS1 → C=C.C=CC(=S)Cl: 40.2 ± 0.5, 52.4 ± 0.5
CC1(O)C=COC=N1 → C#C.C/C(O)=N\C=O: 34.6 ± 0.6, 62.4 ± 0.6
CC1=CCC=C(N)O1 → C#CC.C=CC(N)=O: 31.2 ± 0.6, 62.0 ± 0.6
CC1(O)C=COC=N1 → C#N.C/C(O)=C\C=O: 14.4 ± 0.6, 40.9 ± 0.6
CC(C)C1=CCCCN1C → C=C.C=C/C(=N/C)C(C)C: 40.1 ± 0.7, 60.3 ± 0.7
CC1C=C(CBr)N(C)CO1 → C/C=C/C(CBr)=N/C.C=O: 27.3 ± 0.7, 38.2 ± 0.7
CCN1CONC=N1 → C=O.CC/N=N/C=N: -7.9 ± 0.6, 15.9 ± 0.6
CCC1=C=COCO1 → C=O.CCC#CC=O: -6.6 ± 0.3, 19.4 ± 0.3